[R]COC(=O)OC (loss of formaldehyde): computed barriers against R (gas phase, no zero-point energy; products apart; closed-shell steps only; lowest routes found; machine-learned potential)

R = ethyl: CCCOC(=O)OC → C=O.CCCOC=O

barrier, reaction energy (kcal/mol)
chloromethyl: 95.8 ± 0.6, 28.1 ± 0.6
ethyl: 95.4 ± 0.3, 27.8 ± 0.3
bromo: 97.6 ± 0.5, 28.4 ± 0.5
4-(trifluoromethyl)phenyl: 96.1 ± 1.1, 28.0 ± 1.1
4-chlorophenyl: 96.1 ± 0.9, 28.0 ± 0.9
4-methylphenyl: 97.0 ± 0.5, 27.9 ± 0.5
H: 96.0 ± 0.3, 27.6 ± 0.2